Calculated reactions and barriers (electronic energies, gas phase; relative to separate molecules; products in contact; from a machine-learned potential)

C([CH3:1])#[C:2]C1=NC1.CN(O)[C:3](C)=[S:4]>>CN(O)[C:3](C)([C:2](=C=[CH2:1])C1=NC1)[SH:4]
broken C1–H5; formed C2–C3, H5–S4
Ea = 38.9 ± 0.8 kcal/mol, ΔE -2.8 ± 0.8 kcal/mol

CC(=S)N(C)[OH:3].C[C:1]#[C:2]C1=NC1>>CC(=S)N(C)[O:3]/[C:1](C)=[CH:2]/C1=NC1
broken O3–H4; formed C1–O3, C2–H4
Ea = 51.6 ± 0.8 kcal/mol, ΔE -31.9 ± 0.8 kcal/mol

CC#C[C:1]1=N[CH2:2]1.CC(=S)N(C)[OH:3]>>CC#C[C:1]#[N+][CH3:2].CC(=S)N(C)[O-:3]
broken C1–C2, O3–H4; formed C2–H4
Ea = 56.6 ± 0.9 kcal/mol, ΔE 20.4 ± 2.2 kcal/mol